Calculated start, saddle point and product (gas phase, no zero-point energy; ±0.8 kcal/mol)

CC1(Cl)CCOP1/N=C(/O)S → CC1(Cl)CCOP1NC(=O)S ([1,3] hydrogen shift)

20
reactant, positions in Å
C -1.001 -1.422 1.565
C -1.196 -0.211 0.683
Cl -2.777 0.565 1.096
C -1.175 -0.490 -0.814
C -1.061 0.861 -1.507
O -0.335 1.757 -0.634
P 0.055 1.161 0.848
N 1.418 0.181 0.611
C 2.473 0.421 -0.040
O 3.562 -0.370 0.072
S 2.857 1.712 -1.177
H -0.050 -1.893 1.324
H -0.996 -1.138 2.615
H -1.808 -2.134 1.403
H -0.297 -1.103 -1.021
H -2.066 -1.029 -1.130
H -2.040 1.307 -1.671
H -0.527 0.798 -2.453
H 3.343 -1.030 0.740
H 1.606 2.192 -1.204

20
transition state, 34.4 kcal/mol above the reactant
C -0.870 -1.470 1.583
C -1.133 -0.264 0.711
Cl -2.714 0.474 1.182
C -1.155 -0.546 -0.787
C -1.065 0.798 -1.498
O -0.355 1.725 -0.638
P 0.078 1.147 0.827
N 1.465 0.193 0.452
C 2.584 0.529 -0.160
O 3.480 -0.352 0.097
S 2.938 1.878 -1.190
H 0.085 -1.918 1.311
H -0.844 -1.192 2.635
H -1.658 -2.208 1.442
H -0.288 -1.164 -1.020
H -2.060 -1.084 -1.069
H -2.049 1.228 -1.671
H -0.526 0.731 -2.441
H 2.398 -0.708 0.759
H 1.678 2.337 -1.215

20
product, -9.3 kcal/mol relative to the reactant
C -0.590 -1.055 1.638
C -1.040 -0.144 0.519
Cl -2.551 0.706 1.029
C -1.309 -0.828 -0.815
C -1.380 0.276 -1.862
O -0.515 1.353 -1.442
P 0.124 1.233 0.046
N 1.528 0.281 -0.194
C 2.844 0.571 0.123
O 3.739 -0.199 -0.128
S 3.236 2.101 0.932
H 0.319 -1.581 1.350
H -0.389 -0.486 2.544
H -1.366 -1.788 1.856
H -0.481 -1.511 -1.026
H -2.225 -1.415 -0.784
H -2.386 0.683 -1.938
H -1.050 -0.057 -2.843
H 1.490 -0.604 -0.684
H 1.993 2.599 0.987

Bond lengths, start to saddle to product (Å; atoms in order): O10–H19 0.97, 1.32, 2.35; N8–H19 2.28, 1.33, 1.01